Partners for N#CCCS(=O)(=O)Cl: lowest calculated barriers found (electronic energies, gas phase; reactants and products apart; closed-shell steps only; machine-learned potential, ±0.8 kcal/mol)

barrier and reaction energy in kcal/mol
formonitrile oxide → O=S(=O)(Cl)CCc1ncno1   13.6   -55.1
dimethylborane → CB(C)O[SH](=O)(Cl)CCC#N   16.9   +3.9
methylborane → CBO[SH](=O)(Cl)CCC#N   22.6   -6.1
vinyl alcohol → N=C(CC=O)CCS(=O)(=O)Cl   23.5   -17.3
cyclopentadiene → O=S(=O)(Cl)CCC1=N[C@H]2C=C[C@@H]1C2   25.7   -7.2
hydrogen bromide → N=C(Br)CCS(=O)(=O)Cl   30.5   -7.0
2-methoxybutadiene → C=CC(C)(N=C=CCS(=O)(=O)Cl)OC   35.8   +6.1
boron trifluoride → O=S(=O)(Cl)CC/C(F)=N/B(F)F   38.2   +10.4
phosphoric acid → O=S(=O)(Cl)CC=C=NP(O)(O)(O)O   38.4   +31.2
ethanol → CCOS(=O)(O)(Cl)CCC#N   41.0   +30.0
water → Cl.N#CCCS(=O)(=O)O   44.6   -7.3
1,3-butadiene → C=CC(C)OS(=O)(Cl)=CCC#N   51.6   +28.9
phosphine → N=C(P)CCS(=O)(=O)Cl   53.3   -7.5
imidazole → Cl.N#CCCS(=O)(=O)n1ccnc1   56.4   +0.8
pyrrole → N#CCCS(=O)(O)(Cl)n1cccc1   57.2   +41.5